Partners for CC(=O)CCC=C=O: lowest calculated barriers found (gas phase, no zero-point energy; relative to separate molecules; machine-learned potential)

| partner | products | barrier (kJ/mol) | reaction energy (kJ/mol) |
|---|---|---|---|
| formonitrile oxide | CC1(CCC=C=O)OC=NO1 | 66 ± 3 | -145 ± 3 |
| ammonia | CC(=O)CC/C=C(/N)O | 106 ± 3 | -82 ± 3 |
| water | CC(=O)CCC=C(O)O | 147 ± 2 | -66 ± 2 |
| methanethiol | CSC(=O)CCCC(C)=O | 131 ± 3 | -152 ± 3 |
| 1,3-butadiene | C=C[C@H]1CC(=O)[C@H]1CCC(C)=O | 75 ± 2 | -101 ± 2 |
| 1-methoxybutadiene | CO[C@H]1C=CC[C@H](CCC(C)=O)C1=O | 144 ± 2 | -176 ± 2 |
| cyclopentadiene | CC(=O)CC[C@H]1C(=O)[C@H]2CC=C[C@@H]12 | 52 ± 2 | -112 ± 2 |
| formic acid | CC(=O)CC/C=C(\O)OC=O | 44 ± 2 | -41 ± 2 |
| phosphaethene | CPO/C(C)=C\CC=C=O | 100 ± 3 | -91 ± 3 |
| furan | CC(=O)CC[C@H]1C(=O)[C@@H]2C=C[C@H]1O2 | 144 ± 2 | -69 ± 2 |
| hydroxyborane | C[C@H]1CC[C@H](BO)C(=O)O1 | 36 ± 3 | -226 ± 3 |
| diazomethane | CC(=O)CC/C=C1/CN=NO1 | 29 ± 3 | -55 ± 3 |
| hydrogen sulfide | CC(=O)CCCC(=O)S | 147 ± 3 | -134 ± 3 |
| hydrogen bromide | CC(=O)CCCC(=O)Br | 58 ± 3 | -127 ± 3 |